Computed reactant, transition state and product (gas phase, electronic energies; ±2 kJ/mol)

CC1=COCNC1=O → C=N.CC(=C=O)C=O (retro-[4+2] cycloaddition)

Start (Å)
C -2.15 -0.19 -0.43
C -0.67 -0.20 -0.19
C -0.01 -1.30 0.21
O 1.32 -1.33 0.46
C 1.82 -0.03 0.76
N 1.44 0.88 -0.27
C 0.11 0.99 -0.60
O -0.35 1.91 -1.24
H -2.57 -1.18 -0.26
H -2.64 0.52 0.22
H -2.36 0.12 -1.46
H -0.48 -2.26 0.34
H 2.90 -0.10 0.82
H 1.39 0.25 1.73
H 2.04 1.65 -0.52

Saddle point (Å), 190 kJ/mol above the start
C -2.39 -0.20 -0.56
C -0.90 -0.25 -0.24
C -0.38 -1.42 0.41
O 0.75 -1.66 0.81
C 2.64 0.44 0.79
N 1.84 0.76 -0.14
C -0.25 0.86 -0.65
O -0.21 1.90 -1.17
H -2.84 -1.14 -0.24
H -2.89 0.61 -0.03
H -2.58 -0.08 -1.62
H -1.16 -2.19 0.55
H 3.60 0.93 0.91
H 2.35 -0.35 1.47
H 2.18 1.51 -0.73

Product (Å), 164 kJ/mol from the start
C -1.96 -0.27 -0.23
C -0.88 0.06 0.78
C -0.30 -0.94 1.66
O 0.67 -0.77 2.38
C 2.14 0.09 -1.06
N 1.16 0.45 -1.79
C -0.32 1.26 0.84
O 0.16 2.30 0.92
H -2.32 -1.27 -0.02
H -2.80 0.41 -0.17
H -1.56 -0.26 -1.24
H -0.82 -1.91 1.63
H 3.17 0.08 -1.39
H 1.94 -0.22 -0.03
H 1.50 0.72 -2.72

Changing bonds at start, saddle and product (Å; atoms numbered as listed): O4–C5 1.42, 2.83, 3.83; N6–C7 1.37, 2.15, 3.13


F[C@H]1[C@@H]2CCN1O2 → O=CCC/N=C/F

Start (Å)
F 1.11 -2.36 0.01
C 0.65 -1.13 -0.31
C -0.70 -0.78 0.29
C -0.92 0.63 -0.24
C 0.53 1.12 0.06
N 1.15 -0.10 0.64
O 0.02 -0.53 1.53
H 0.86 -0.93 -1.36
H -1.53 -1.47 0.37
H -1.67 1.16 0.33
H -1.17 0.66 -1.30
H 1.09 1.42 -0.82
H 0.58 1.91 0.80

Saddle point (Å), 118 kJ/mol above the start
F 0.15 2.17 1.34
C -0.05 1.23 0.38
C 0.95 0.09 0.42
C 0.34 -0.86 -0.62
C -1.16 -0.64 -0.31
N -1.23 0.44 0.66
O 0.77 -0.44 1.68
H -0.15 1.74 -0.58
H 2.02 0.27 0.26
H 0.66 -1.88 -0.46
H 0.61 -0.55 -1.63
H -1.67 -1.51 0.08
H -1.71 -0.31 -1.21

Product (Å), -201 kJ/mol from the start
F -1.10 2.83 1.01
C -0.68 1.65 0.54
C 1.46 -0.73 0.23
C 0.31 -0.68 -0.74
C -1.07 -0.57 -0.10
N -1.49 0.72 0.41
O 1.34 -0.69 1.43
H 0.38 1.69 0.32
H 2.46 -0.81 -0.23
H 0.36 -1.61 -1.32
H 0.49 0.12 -1.46
H -1.13 -1.27 0.74
H -1.82 -0.88 -0.82

Changing bonds at start, saddle and product (Å; atoms numbered as listed): C2–C3 1.52, 1.52, 3.22; N6–O7 1.51, 2.41, 3.32


CC1=NOCO1 → C=O.CN=C=O (loss of formaldehyde)

Start (Å)
C 1.41 -0.74 0.86
C 0.38 0.05 0.15
N 0.32 1.33 0.12
O -0.76 1.62 -0.77
C -1.50 0.43 -0.87
O -0.56 -0.60 -0.57
H 1.99 -1.32 0.14
H 2.08 -0.07 1.39
H 0.94 -1.43 1.56
H -2.30 0.40 -0.12
H -1.87 0.31 -1.88

Saddle point (Å), 208 kJ/mol above the start
C 1.50 -0.75 0.98
C 0.30 -0.26 0.02
N 0.50 0.96 0.32
O -0.81 1.70 -1.01
C -1.75 0.91 -1.04
O -0.39 -1.03 -0.62
H 2.15 -1.28 0.29
H 2.05 0.01 1.52
H 1.00 -1.43 1.67
H -2.21 0.53 -0.13
H -2.19 0.62 -2.00

Product (Å), -78 kJ/mol from the start
C 2.07 -0.69 1.46
C 0.12 -0.73 -0.07
N 0.97 -0.26 0.63
O -1.73 2.30 -1.62
C -2.34 1.27 -1.56
O -0.76 -1.05 -0.78
H 2.82 -1.20 0.86
H 2.52 0.18 1.92
H 1.72 -1.36 2.24
H -2.83 0.94 -0.63
H -2.43 0.59 -2.42

Changing bonds at start, saddle and product (Å; atoms numbered as listed): C1–C2 1.48, 1.61, 2.47; N3–O4 1.43, 2.01, 4.36; C5–O6 1.42, 2.41, 2.91; C1–N3 2.45, 2.09, 1.44